Calculated reactions (gas phase, no zero-point energy; closed-shell steps only; from a machine-learned potential, ±3 kJ/mol)

Reactions of N/N=C/C=C/OC(F)(F)F

| product | barrier (kJ/mol) | kind |
|---|---|---|
| N.N#C/C=C/OC(F)(F)F | 246 | loss of ammonia |
| NNC=C=COC(F)(F)F | 299 | [1,3] hydrogen shift |
| N=N/C=C/COC(F)(F)F | 364 | [1,5] hydrogen shift |
| C=COC(F)(F)F.[C-]#[N+]N | 425 |  |

* * *

Reactions of C/C(O)=C(S)/C(N)=C/CN

| product | barrier (kJ/mol) | kind |
|---|---|---|
| CC(=O)/C(S)=C(/N)CCN | 63 | [1,5] hydrogen shift |
| C[C@@]1(O)S[C@@H]1/C(N)=C/CN | 182 |  |
| C[C@@]1(O)C(S)=C(N)[C@@H]1CN | 199 | ring closure (ring of 4) |
| C/C(O)=C(\S)C(=N)CCN | 306 |  |

* * *

Reactions of C=C/C=N\CCl

| product | barrier (kJ/mol) | kind |
|---|---|---|
| C=N/C=C\CCl | 139 | [1,5] shift of a group |
| C=C=CN=C.Cl | 213 | loss of hydrogen chloride |